Computed reactions and their energies (electronic energies, gas phase; products apart; ±0.02 eV)

product, reaction energy (eV)

**CC(=N)C(Br)CCS**
C[C@@]1(N)SCC[C@@H]1Br	-0.54
Br.CC(=N)/C=C/CS	0.79  (loss of hydrogen bromide)
C/C(N)=C(\Br)CCS	0.09  ([1,3] hydrogen shift)
C=CC(Br)C(C)=N.S	1.00  (loss of hydrogen sulfide)
C[C@@H]1NSCC[C@H]1Br	-0.15
C=S.CC(=N)C(C)Br	1.18
CC#N.SCCCBr	0.27